Calculated reactions, lowest barriers found (gas phase, no zero-point energy; products apart; ±0.6 kcal/mol)

{
  "reactant": "BOC(=O)C(C)(F)OC",
  "reactions_kcal_mol": [
    {
      "product": "COC1(F)CBOC1=O.[H][H]",
      "barrier": 40.2,
      "reaction_energy": 8.1,
      "type": "loss of hydrogen"
    },
    {
      "product": "BOC(=O)C(=C)OC.F",
      "barrier": 52.9,
      "reaction_energy": 16.2,
      "type": "loss of hydrogen fluoride"
    }
  ]
}